Computed reactions, easiest found (gas phase, no zero-point energy; products apart; closed-shell steps only; machine-learned potential, ±0.7 kcal/mol)

From CNC(=O)C(N)C(C)(C)C
1. CC(C)(C)CN.CN=C=O; reaction energy 19.9 kcal/mol; barrier 88.2 kcal/mol
2. CC(C)C.CNC(=O)C=N; reaction energy 19.1 kcal/mol; barrier 104.1 kcal/mol